Calculated relative energies of isomers, eV (gas phase, electronic energies; best shapes found; ±0.03 eV)

CC(=O)CSC(C)(C)F  0.00
CC(=O)CSCC(C)F  0.14
C/C(O)=C/SC(C)(C)F  0.20
C/C(O)=C\SC(C)(C)F  0.37
C=C(O)CSC(C)(C)F  0.52
C[C-](C)[S+]1CC(C)(F)O1  1.86

C=NB(B/C=C\C)/C(C)=C/C  0.00
C=CCBB(N=C)/C(C)=C/C  0.16
C=NB(B1CC1C)/C(C)=C/C  0.42
C=NB(B=C(C)C)/C(C)=C/C  0.53